Calculated barriers (gas phase, no zero-point energy; from a machine-learned potential, ±1.7 kJ/mol)

C/[C:3](C[C:2]#[CH:1])=C(/O)C=[CH2:4]>>C[C:3]12C[C:2]1=[CH:1][CH2:4]C=C2O
formed C1–C4, C2–C3
activation energy 196 kJ/mol